Lowest calculated barriers found (gas phase, no zero-point energy; products apart; from a machine-learned potential, ±0.6 kcal/mol)

From COC(=O)CC(C)OC(=O)Cc1ccco1
  C/C=C/C(=O)OC.O=C(O)Cc1ccco1   reaction energy +16.2 kcal/mol; barrier 44.2 kcal/mol